Loss of methane: 9 computed examples (gas phase, electronic energies; products apart; closed-shell steps only; machine-learned potential)

(reaction energy; kcal/mol)
COC(COC(F)(F)F)OC | C.COC(=O)COC(F)(F)F | -16.5 ± 0.8
COC(CCC#N)OC | C.COC(=O)CCC#N | -19.3 ± 0.6
C[BH-](C)OC=[OH+] | C.CBO[C]O | +25.9 ± 0.4
CC/C(O)=C(/C)C[SiH3] | C.C=C(O)/C(C)=C\[SiH3] | +17.0 ± 0.6
COC(C[Si](C)(C)C)OC | C.COC(=O)C[Si](C)(C)C | -23.2 ± 0.7
CC1CCC(N)=C1O | C.NC1=CCC=C1O | +16.1 ± 0.6
C=C(C)CC(C)(C)NC | C.C=C(C)/C=C(\C)NC | +12.9 ± 0.6
COC(CC(C)C)OC | C.COC(=O)CC(C)C | -21.5 ± 0.4
COC(CS)(OC)P(C)C | C.COC1(OC)CSP1C | +0.1 ± 0.7